Lowest calculated barriers found (electronic energies, gas phase; products apart; machine-learned potential, ±0.6 kcal/mol)

Reactions of CC#COC1(C)NO1
* CC(=O)NC(C)=C=O, barrier 27.1 kcal/mol   reaction energy -91.3 kcal/mol
* CC(=N)OC(C)=C=O, barrier 32.4 kcal/mol   reaction energy -69.0 kcal/mol
* C=C1NO1.CC=C=O, barrier 43.7 kcal/mol   reaction energy 3.0 kcal/mol